Computed reactions and their energies (gas phase, electronic energies; products apart; from a machine-learned potential, ±3 kJ/mol)

C=C(F)C(=O)[SiH2]CC(C)O

| product | reaction energy (kJ/mol) | kind |
|---|---|---|
| C=C(F)[C@@]1(O)O[C@@H](C)C[SiH2]1 | -17 |  |
| C=C(F)[C@@H]1O[Si@@H]1C[C@H](C)O | -34 |  |
| C/C(F)=C1/O[Si@@H]1C[C@@H](C)O | -18 |  |
| C=C(F)/C(O)=[SiH]\CC(C)O | 105 | [1,3] hydrogen shift |
| C=C(F)C(=O)[SiH2]/C=C/C.O | 58 | loss of water |
| C=C(F)[C@@]1(O)C[C@H](O)C[SiH2]1 | -28 |  |
| C=C(F)C(=O)[SiH2]C.CC=O | 51 | loss of acetaldehyde |
| C.C=C(F)C(=O)[SiH2]CC=O | 45 | loss of methane |